Easiest reactions found, calculated (electronic energies, gas phase; relative to separate molecules; products apart, ions in contact)

FC1=NC(F)C1.S=CC1=CS1
* FC1=[N+]([C@@H]2S/C2=C\[S-])[C@H](F)C1, activation energy 12.6 ± 0.8 kcal/mol, ΔE = 3.3 ± 0.8 kcal/mol  (addition)
* FC1=N[C@@](F)([C@@H](S)C2=CS2)C1, activation energy 38.0 ± 0.8 kcal/mol, ΔE = -22.9 ± 0.8 kcal/mol  (addition)

---

C=CCC(C)[C+](C)C
* CC1C[CH+]CC1(C)C, activation energy 5.1 ± 0.3 kcal/mol, ΔE = -4.3 ± 0.3 kcal/mol  (ring closure (ring of 5))
* [CH2+][C@@H]1C[C@H]1C(C)(C)C, activation energy 8.9 ± 0.3 kcal/mol, ΔE = 3.8 ± 0.3 kcal/mol

---

C=C=C1OCS1.NNSC(=O)S
* C=CC1=[S+]CO1.NNSC(=O)[S-], activation energy 12.2 ± 0.8 kcal/mol, ΔE = -12.6 ± 0.9 kcal/mol  (hydrogen transfer between molecules)
* C=C(OC(=S)SNN)C1OCS1, activation energy 39.6 ± 0.8 kcal/mol, ΔE = -20.5 ± 0.8 kcal/mol  (addition)

---

C=C1SCCC/C1=C\CN
* NCC1CC2=C1CCCS2, activation energy 40.1 ± 0.7 kcal/mol, ΔE = 3.6 ± 0.7 kcal/mol  (ring closure (ring of 4))
* C=CSC(=C)C(=C)CCN, activation energy 59.9 ± 0.8 kcal/mol, ΔE = 20.3 ± 0.7 kcal/mol
* C=C1SCCC[C@@H]1[C@H]1CN1, activation energy 80.0 ± 0.7 kcal/mol, ΔE = 10.1 ± 0.7 kcal/mol
* C=CCSC(=C)/C=C\CN, activation energy 81.7 ± 2.1 kcal/mol, ΔE = 23.0 ± 0.7 kcal/mol

---

CCC(N)(OF)C(C)=O
* CCC(F)(ON)C(C)=O, activation energy 32.5 ± 0.6 kcal/mol, ΔE = -41.2 ± 0.6 kcal/mol
* CCC(=N)C(C)=O.OF, activation energy 41.1 ± 0.6 kcal/mol, ΔE = 18.7 ± 0.6 kcal/mol
* C/C=C(/N)C(C)=O.OF, activation energy 49.9 ± 0.7 kcal/mol, ΔE = 22.1 ± 0.6 kcal/mol
* CC[C@@]1(OF)N[C@@]1(C)O, activation energy 67.2 ± 0.6 kcal/mol, ΔE = 20.5 ± 0.6 kcal/mol

---

N=C1OCC1Br.NC(=O)N=S
* N=C(N=S)O[C@@]1(N)OC[C@@H]1Br, activation energy 14.4 ± 2.1 kcal/mol, ΔE = 4.1 ± 2.1 kcal/mol  (addition)
* N=C1OCC1(Br)[SH+]/N=C(/N)[O-], activation energy 26.3 ± 2.1 kcal/mol, ΔE = -16.8 ± 2.1 kcal/mol  (addition)
* NC(O)(N=S)NC1=C(Br)CO1, activation energy 42.7 ± 2.1 kcal/mol, ΔE = 17.8 ± 2.1 kcal/mol  (addition)